Isomers, calculated energies in eV (gas phase, electronic energies; best shapes found; machine-learned potential, ±0.04 eV)

| isomer | energy |
|---|---|
| C=CC(=N)N/C=C(C)\C=C/C | 0.00 |
| C=C/C(N)=N/CC(C)=C=CC | 0.61 |
| C=CC(=N)N1CC1(C)/C=C/C | 0.64 |

| isomer | energy |
|---|---|
| O=Cc1cccnc1N[N+](=O)[O-] | 0.00 |
| O=Cc1cccnc1/N=[N+](\[O-])O | 0.42 |
| N=[N+]([O-])Oc1ncccc1C=O | 0.61 |
| O=Cc1cccnc1NON=O | 0.62 |
| N=C1N=CC=CC1(C=O)ON=O | 0.77 |
| N=c1c(C=O)cccn1[N+](=O)[O-] | 0.93 |